Computed reactions and their energies (electronic energies, gas phase; reactants and products apart; closed-shell steps only; from a machine-learned potential, ±2 kJ/mol)

reaction, reaction energy (kJ/mol)
CC1=C(S)CCCC1>>CC1CCCCC1=S  -5
CC1=C(S)CCCC1>>C=C1CCCCC1=S.[H][H]  146
CC1=C(S)CCCC1>>CCCCC(C)=C=S  98
CC1=C(S)CCCC1>>C=CCC(C)C(=C)S  105
NC(F)C(=O)CC=O>>O=C1C[C@@H](O)N[C@@H]1F  -29
NC(F)C(=O)CC=O>>O=C1C[C@@H](O)N[C@H]1F  -35
NC(F)C(=O)CC=O>>F.N=CC(=O)CC=O  54
NC(F)C(=O)CC=O>>NC(F)C(=O)/C=C/O  11
NC(F)C(=O)CC=O>>NC(F)/C(O)=C\C=O  13
NC(F)C(=O)CC=O>>NC(F)/C(O)=C/C=O  -11
NC(F)C(=O)CC=O>>O=CC[C@@]1(O)N[C@H]1F  83
O=CNC1=CCOC=N1>>[O-]/C=N\C1=CCOC=[NH+]1  129
O=CNC1=CCOC=N1>>N=C1CCOC=N1.[C-]#[O+]  27
O=CNC1=CCOC=N1>>O=C/N=C1/CCOC=N1  18
O=CNC1=CCOC=N1>>O=CNC1=CCO[C]N1  138
O=CNC1=CCOC=N1>>O=CNC1=N[C@@H]2O[C@@H]2C1  67
NO/C(CBr)=C1\CC(O)O1>>NOC(CBr)C(=O)CC=O  -87
NO/C(CBr)=C1\CC(O)O1>>NO/C(CBr)=C(/O)CC=O  -57
[BH3-]O[N+](=O)CC(=O)O>>BON(O)CC(=O)O  -160
CCC(C)(C)OC(C)S>>CC=S.CCC(C)(C)O  58
CCC(C)(C)OC(C)S>>C=COC(C)(C)CC.S  85
CCC(C)(C)OC(C)S>>C=C(C)CC.CC(O)S  65
CCC(C)(C)OC(C)S>>C=CS.CCC(C)(C)O  69
CCC(C)(C)OC(C)S>>C.CCC(C)(C)OC=S  36
CCC(C)(C)OC(C)S>>CC(=O)S.CCC(C)C  -12
CC1CN(C)C1(C)C>>C=NC.CC=C(C)C  65
CC1CN(C)C1(C)C>>C=C(C)C(C)CNC  -9
CC1CN(C)C1(C)C>>C=CC.CN=C(C)C  51
C/C(O)=C(\C)Cl.C[C@@H](O)[C@@H](N)Cl>>C=C(O)C(C)Cl.CC(O)C=N.Cl  90